Computed reactant, transition state and product (gas phase, no zero-point energy; ±2 kJ/mol)

N=C[C@@H]1O[C@]12C=CCO2 → N=CC1(C=O)C=CCO1

Reactant (Å):
N 0.724 2.574 1.535
C 1.262 2.068 0.502
C 0.524 1.387 -0.595
O -0.908 1.336 -0.442
C -0.178 0.120 -0.375
C -0.245 -0.675 0.871
C -0.560 -1.926 0.551
C -0.684 -2.046 -0.935
O -0.337 -0.751 -1.436
H -0.291 2.458 1.465
H 2.343 2.115 0.396
H 0.859 1.581 -1.608
H -0.093 -0.250 1.849
H -0.722 -2.748 1.230
H 0.004 -2.775 -1.361
H -1.701 -2.301 -1.246

Transition state (Å), 140 kJ/mol above it:
N 1.336 2.437 1.255
C 1.205 1.724 0.231
C -0.335 1.542 -0.303
O -1.189 2.085 0.521
C -0.349 0.087 -0.306
C -0.804 -0.729 0.791
C -0.583 -2.006 0.443
C 0.024 -2.041 -0.913
O 0.112 -0.647 -1.289
H 0.362 2.680 1.534
H 2.038 1.304 -0.330
H -0.249 1.924 -1.341
H -1.229 -0.302 1.682
H -0.790 -2.893 1.020
H 1.032 -2.455 -0.931
H -0.586 -2.543 -1.663

Product (Å), at -46 kJ/mol:
N 1.355 2.123 1.263
C 1.292 1.089 0.535
C -1.000 1.467 -0.452
O -1.472 2.252 0.333
C 0.047 0.437 -0.065
C -0.531 -0.587 0.878
C -0.463 -1.791 0.321
C 0.153 -1.696 -1.037
O 0.415 -0.301 -1.221
H 0.429 2.532 1.394
H 2.204 0.542 0.297
H -1.299 1.433 -1.512
H -0.917 -0.319 1.848
H -0.792 -2.719 0.762
H 1.090 -2.252 -1.112
H -0.516 -2.044 -1.828

Changing bonds at start, saddle and product (Å; atoms numbered as listed): C2–C3 1.49, 1.64, 2.52; O4–C5 1.42, 2.32, 2.40; C2–C5 2.58, 2.32, 1.53


C=C=C1C/C1=C/Br → C#CC1=C(CBr)C1 ([1,5] hydrogen shift)

Reactant (Å):
C -2.041 1.459 1.054
C -1.181 0.652 0.491
C -0.330 -0.151 -0.065
C -0.086 -1.425 -0.827
C 1.000 -0.505 -0.390
C 2.294 -0.253 -0.364
Br 2.988 1.288 0.463
H -2.483 2.277 0.501
H -2.327 1.328 2.089
H -0.350 -1.445 -1.877
H -0.208 -2.360 -0.294
H 3.042 -0.893 -0.803

Transition state (Å), 242 kJ/mol above it:
C -1.114 1.190 0.990
C -1.286 0.903 -0.239
C -0.569 0.150 -1.117
C -0.293 -1.306 -1.296
C 0.652 -0.295 -0.687
C 1.257 -0.039 0.546
Br 2.240 1.605 0.683
H -1.489 1.827 1.767
H -0.002 0.445 1.203
H -0.049 -1.650 -2.290
H -0.794 -2.028 -0.655
H 1.765 -0.830 1.079

Product (Å), at +22 kJ/mol:
C -2.372 1.968 0.296
C -1.560 1.094 0.104
C -0.646 0.070 -0.147
C -0.389 -1.185 -0.953
C 0.525 -0.476 0.005
C 1.857 -0.468 0.622
Br 2.750 1.249 0.360
H -3.075 2.743 0.474
H 1.800 -0.600 1.698
H -0.219 -1.091 -2.021
H -0.864 -2.111 -0.645
H 2.508 -1.219 0.188

Changing bonds at start, saddle and product (Å; atoms numbered as listed): C1–H9 1.08, 1.35, 5.10; C6–H9 5.47, 1.50, 1.09